Computed reactant, transition state and product (gas phase, no zero-point energy; ±1.3 kcal/mol)

C=C1SC[C@@H]2O[C@]12C → C=C1SCC(=O)C1C

Reactant (Å):
C -0.406 2.026 1.006
C 0.087 1.145 0.133
S 1.446 1.468 -0.937
C 1.737 -0.289 -1.314
C 0.496 -1.024 -0.893
O -0.711 -0.524 -1.457
C -0.427 -0.237 -0.070
C -1.367 -0.843 0.923
H -1.281 1.786 1.591
H 0.039 3.002 1.140
H 1.923 -0.390 -2.382
H 2.599 -0.656 -0.760
H 0.549 -2.103 -0.791
H -2.288 -0.264 0.978
H -0.916 -0.868 1.914
H -1.618 -1.855 0.616

Transition state (Å), 49 kcal/mol above it:
C -0.101 2.020 1.191
C 0.389 1.007 0.430
S 1.964 1.039 -0.377
C 1.384 -0.190 -1.557
C 0.480 -1.165 -0.711
O -0.349 -1.825 -1.508
C -0.224 -0.258 0.236
C -1.552 -0.639 0.768
H -1.056 1.916 1.685
H 0.454 2.933 1.339
H 0.762 0.266 -2.323
H 2.217 -0.724 -2.003
H 1.194 -1.788 -0.132
H -2.349 -0.216 0.154
H -1.687 -0.280 1.786
H -1.662 -1.723 0.717

Product (Å), at -21 kcal/mol:
C 0.030 1.877 1.247
C 0.487 0.904 0.459
S 1.897 1.105 -0.587
C 1.365 -0.185 -1.738
C 0.239 -0.965 -1.066
O -0.341 -1.862 -1.621
C -0.061 -0.491 0.349
C -1.521 -0.669 0.721
H -0.796 1.701 1.919
H 0.482 2.858 1.243
H 0.986 0.239 -2.665
H 2.185 -0.860 -1.971
H 0.564 -1.135 0.983
H -2.141 0.036 0.169
H -1.675 -0.503 1.785
H -1.839 -1.678 0.473

Bond lengths, start to saddle to product (Å; atoms in order): C5–H13 1.08, 1.11, 2.08; O6–C7 1.44, 2.35, 2.42; C7–H13 2.23, 2.12, 1.10